Lowest calculated barriers found (gas phase, electronic energies; products apart; from a machine-learned potential, ±0.5 kcal/mol)

From CCCC(O)SF
- CCCC=O.FS: activation energy 47.1 kcal/mol, reaction energy +17.7 kcal/mol
- CCCSC=O.F: activation energy 51.6 kcal/mol, reaction energy -16.4 kcal/mol  (loss of hydrogen fluoride)
- CC/C=C/O.FS: activation energy 51.8 kcal/mol, reaction energy +26.3 kcal/mol
- CCCC(O)=S.F: activation energy 52.3 kcal/mol, reaction energy -18.6 kcal/mol  (loss of hydrogen fluoride)
- CCCC(F)SO: activation energy 58.3 kcal/mol, reaction energy -3.3 kcal/mol
- CC/C=C/SF.O: activation energy 70.2 kcal/mol, reaction energy +13.0 kcal/mol  (loss of water)
- CCC.O=CSF: activation energy 88.5 kcal/mol, reaction energy +11.7 kcal/mol